Calculated reactions, lowest barriers found (gas phase, no zero-point energy; products apart; closed-shell steps only)

Reactant: C#CC/C(CP(C)C)=N\O
Product: C#CC/C(CP(C)C)=[NH+]\[O-]
Barrier: 56.5 ± 0.7 kcal/mol
Reaction energy: +11.2 ± 0.7 kcal/mol

Reactant: C#CC/C(CP(C)C)=N\O
Product: C=C=C.CP(C)C=C=NO
Barrier: 68.8 ± 0.7 kcal/mol
Reaction energy: +39.3 ± 0.7 kcal/mol

Reactant: CC(C)/C(CC(C)(C)C)=N\O
Product: C=C(C)C.C=C(NO)C(C)C
Barrier: 65.3 ± 0.8 kcal/mol
Reaction energy: +35.1 ± 0.8 kcal/mol

Reactant: CC(C)/C(CC(C)(C)C)=N\O
Product: C.C/C=C(\CC(C)(C)C)N=O
Barrier: 73.7 ± 0.8 kcal/mol
Reaction energy: +29.3 ± 0.8 kcal/mol

Reactant: CC(C)/C(CC(C)(C)C)=N\O
Product: C[C@H]1C[C@@]1(CC(C)(C)C)NO
Barrier: 97.2 ± 2.1 kcal/mol
Reaction energy: +21.6 ± 0.8 kcal/mol

Reactant: O/N=C\CBr
Product: Br.C=CN=O
Barrier: 43.9 ± 0.4 kcal/mol
Reaction energy: +32.5 ± 0.4 kcal/mol

Reactant: O/N=C\CBr
Product: C#[N+][O-].CBr
Barrier: 81.4 ± 0.4 kcal/mol
Reaction energy: +32.1 ± 0.4 kcal/mol

Reactant: CS/C(C)=N\O
Product: CC#[N+][O-].CS
Barrier: 45.8 ± 0.5 kcal/mol
Reaction energy: +31.0 ± 0.4 kcal/mol

Reactant: CS/C(C)=N\O
Product: CO/N=C(/C)S
Barrier: 63.7 ± 0.4 kcal/mol
Reaction energy: +4.0 ± 0.4 kcal/mol

Reactant: CS/C(C)=N\O
Product: C=C(NO)SC
Barrier: 63.7 ± 0.4 kcal/mol
Reaction energy: +14.1 ± 0.4 kcal/mol

Reactant: CS/C(C)=N\O
Product: C.CC(=S)N=O
Barrier: 71.1 ± 2.1 kcal/mol
Reaction energy: +35.1 ± 0.4 kcal/mol

Reactant: O=C(O)CC/C(CO)=N/O
Product: C=C(CCC(=O)O)N=O.O
Barrier: 46.8 ± 0.7 kcal/mol
Reaction energy: +25.5 ± 0.7 kcal/mol

Reactant: O=C(O)CC/C(CO)=N/O
Product: O.O=C=CC/C(CO)=N/O
Barrier: 79.1 ± 0.7 kcal/mol
Reaction energy: +38.7 ± 0.7 kcal/mol

Reactant: O=C(O)CC/C(CO)=N/O
Product: O=C(O)CCC1(NO)CO1
Barrier: 84.0 ± 0.7 kcal/mol
Reaction energy: +22.6 ± 0.7 kcal/mol

Reactant: O=C(O)CC/C(CO)=N/O
Product: C=O.O=C(O)CC/C=N/O
Barrier: 96.8 ± 0.7 kcal/mol
Reaction energy: +21.6 ± 0.7 kcal/mol

Reactant: O/N=C(/CBr)c1cccs1
Product: O=N/C(CBr)=C1\CC=CS1
Barrier: 43.0 ± 0.7 kcal/mol
Reaction energy: +29.6 ± 0.7 kcal/mol

Reactant: O/N=C(/CBr)c1cccs1
Product: O=N/C(CBr)=C1/C=CCS1
Barrier: 79.9 ± 0.7 kcal/mol
Reaction energy: +24.9 ± 0.7 kcal/mol

Reactant: O/N=C(/CBr)c1cccs1
Product: BrCC1=NOC12C=CCS2
Barrier: 80.0 ± 0.7 kcal/mol
Reaction energy: +31.3 ± 0.7 kcal/mol

Reactant: C=C(C)/C(CC1CC1)=N\O
Product: CC(C)=C(CC1CC1)N=O
Barrier: 35.8 ± 0.7 kcal/mol
Reaction energy: +10.0 ± 0.7 kcal/mol

Reactant: C/C(=N/O)c1ccccc1
Product: C/C(N=O)=C1\C=CC=CC1
Barrier: 49.3 ± 0.7 kcal/mol
Reaction energy: +40.7 ± 2.1 kcal/mol

Reactant: C/C(=N/O)c1ccccc1
Product: C/C(=[NH+]/[O-])c1ccccc1
Barrier: 54.5 ± 0.7 kcal/mol
Reaction energy: +7.2 ± 0.7 kcal/mol

Reactant: C/C(=N/O)c1ccccc1
Product: C=C(NO)c1ccccc1
Barrier: 65.0 ± 0.7 kcal/mol
Reaction energy: +12.1 ± 0.7 kcal/mol

Reactant: C/C(=N/O)c1ccccc1
Product: CC1=NOC2CC=CC=C12
Barrier: 87.3 ± 0.8 kcal/mol
Reaction energy: +18.1 ± 0.7 kcal/mol

Reactant: O/N=C(/CCCl)c1ccco1
Product: O=N/C(CCCl)=C1\CC=CO1
Barrier: 41.8 ± 0.8 kcal/mol
Reaction energy: +25.4 ± 0.8 kcal/mol

Reactant: O/N=C(/CCCl)c1ccco1
Product: O=NC(=C=C/C=C\O)CCCl
Barrier: 71.8 ± 0.8 kcal/mol
Reaction energy: +52.5 ± 0.8 kcal/mol

Reactant: O/N=C(\Br)CC1CO1
Product: Br.[O-][N+]#CCC1CO1
Barrier: 35.6 ± 0.6 kcal/mol
Reaction energy: +28.4 ± 0.6 kcal/mol

Reactant: O/N=C(\Br)CC1CO1
Product: OC/C=C/C(Br)=N/O
Barrier: 58.9 ± 0.6 kcal/mol
Reaction energy: -12.8 ± 0.6 kcal/mol

Reactant: O/N=C(\Br)CC1CO1
Product: O=CCC/C(Br)=N/O
Barrier: 62.5 ± 2.1 kcal/mol
Reaction energy: -23.2 ± 0.6 kcal/mol

Reactant: O/N=C(\Br)CC1CO1
Product: CC(=O)C/C(Br)=N/O
Barrier: 63.5 ± 2.1 kcal/mol
Reaction energy: -28.2 ± 0.6 kcal/mol

Reactant: OC/C(Cc1ccco1)=N\O
Product: C=C(Cc1ccco1)N=O.O
Barrier: 47.4 ± 0.8 kcal/mol
Reaction energy: +24.6 ± 0.8 kcal/mol

Reactant: OC/C(Cc1ccco1)=N\O
Product: O/N=C1\CO[C@H]2C=CO[C@@H]2C1
Barrier: 74.5 ± 0.8 kcal/mol
Reaction energy: +14.6 ± 0.8 kcal/mol

Reactant: O/N=C/CC1CO1
Product: OC/C=C\C=N\O
Barrier: 61.0 ± 0.5 kcal/mol
Reaction energy: -12.2 ± 0.5 kcal/mol

Reactant: O/N=C/CC1CO1
Product: N#CCC1CO1.O
Barrier: 61.3 ± 0.5 kcal/mol
Reaction energy: -31.2 ± 0.5 kcal/mol

Reactant: O/N=C/CC1CO1
Product: CC(=O)C/C=N/O
Barrier: 63.2 ± 2.1 kcal/mol
Reaction energy: -28.1 ± 0.5 kcal/mol

Reactant: O/N=C/CC1CO1
Product: ON/C=C/C1CO1
Barrier: 68.0 ± 0.5 kcal/mol
Reaction energy: +11.8 ± 0.5 kcal/mol